Computed barriers and reaction energies (gas phase, electronic energies; products apart)

CO[Si:1]1(C)N[CH2:2]1>>CO/[Si:1](C)=[NH+]\[CH2-:2]
broken Si1-C2
energy change 25.9 ± 0.4 kcal/mol, Ea = 44.7 ± 2.0 kcal/mol

CO[Si:1]1(C)N[CH2:2]1>>CO[SiH:1](C)N[CH:2]
broken Si1-C2, C2-H3; formed Si1-H3
energy change 23.7 ± 0.5 kcal/mol, Ea = 58.9 ± 0.5 kcal/mol

CO[Si:1]1([CH3:2])C[NH:3]1>>CO[Si:1](C[NH2:3])=[CH2:2]
broken Si1-N3, C2-H4; formed N3-H4
energy change 28.2 ± 0.4 kcal/mol, Ea = 60.9 ± 0.4 kcal/mol

C[Si:2]1(O[CH3:1])N[CH2:3]1>>C[Si:2]1(N[CH3:3])O[CH2:1]1
broken C1-H4, Si2-C3; formed C1-Si2, C3-H4
energy change -3.6 ± 0.4 kcal/mol, Ea = 69.7 ± 0.6 kcal/mol

CO[Si:1]1(C)[CH2:2][NH:3]1>>CO[SiH:1](C)[CH:2]=[NH:3]
broken Si1-N3, C2-H4; formed Si1-H4
energy change 2.3 ± 0.4 kcal/mol, Ea = 78.5 ± 2.0 kcal/mol


CC=[C:1]=C=[C:2](N)[S:3][CH3:4]>>C/C=[CH:1]\C#[C:2]N.[S:3]=[CH2:4]
broken C2-S3, C4-H5; formed C1-H5
energy change 24.7 ± 0.6 kcal/mol, Ea = 43.5 ± 0.6 kcal/mol

CC=[C:1]=C=[C:2](N)[S:3][CH3:4]>>C/C=[CH:1]/C#[C:2]N.[S:3]=[CH2:4]
broken C2-S3, C4-H5; formed C1-H5
energy change 25.4 ± 0.6 kcal/mol, Ea = 44.0 ± 0.6 kcal/mol

CC=C=[C:1]=C(SC)[NH2:2]>>CC=C=[CH:1]C(SC)=[NH:2]
broken N2-H3; formed C1-H3
energy change -13.6 ± 0.6 kcal/mol, Ea = 47.7 ± 0.6 kcal/mol

CC=C=[C:1]=C(N)[S:2][CH3:3]>>CC=C=[C:1](C(N)=[S:2])[CH3:3]
broken S2-C3; formed C1-C3
energy change -27.6 ± 0.6 kcal/mol, Ea = 62.3 ± 0.6 kcal/mol

CC=C=C=[C:1]([NH2:2])[S:3]C>>CC=C=C=[C:1]=[NH:2].C[SH:3]
broken C1-S3, N2-H4; formed S3-H4
energy change 29.0 ± 0.6 kcal/mol, Ea = 66.0 ± 0.6 kcal/mol


C1CON(C(=[NH:1])[OH:2])C1>>C1CON(C([NH2:1])=[O:2])C1
broken O2-H3; formed N1-H3
energy change -17.0 ± 0.6 kcal/mol, Ea = 32.5 ± 0.6 kcal/mol

N=[C:1]([OH:2])[N:3]1CCCO1>>C1CO[NH:3]C1.N=[C:1]=[O:2]
broken C1-N3, O2-H4; formed N3-H4
energy change 7.2 ± 0.6 kcal/mol, Ea = 42.4 ± 0.6 kcal/mol

O[C:2](=[NH:1])[N:3]1CCCO1>>C1CO[NH:3]C1.O[C:2]#[N:1]
broken N1-H4, C2-N3; formed N3-H4
energy change 31.9 ± 0.6 kcal/mol, Ea = 64.4 ± 0.6 kcal/mol